Calculated reactions, lowest barriers found (gas phase, electronic energies; products apart, ions in contact; machine-learned potential)

reaction, barrier, reaction energy (kcal/mol)
CNC=C(C=O)C=O >> C/N=C/C(C=O)=C\O  7.7 ± 0.6  5.5 ± 0.6
CNC=C(C=O)C=O >> C/N=C\C(C=O)=C/O  50.5 ± 0.6  21.0 ± 0.6
CNC=C(C=O)C=O >> C/N=C/C(C=O)C=O  65.8 ± 0.6  21.1 ± 0.6
CNC=C(C=O)C=O >> C.N=CC(=C=O)C=O  91.9 ± 0.6  24.4 ± 0.6
[O+]#CCc1cccs1 >> C=C1C=CC=[S+]1.[C-]#[O+]  10.7 ± 0.6  -0.9 ± 0.6
[O+]#CCc1cccs1 >> O=C/C=C1\C=CC=[S+]1  40.6 ± 0.6  6.4 ± 0.6
[O+]#CCc1cccs1 >> O=C=CC1C=CC=[S+]1  44.6 ± 0.7  10.8 ± 0.6
[O+]#CCc1cccs1 >> OC1=C2C=C[S+]=C2C1  86.6 ± 0.7  10.8 ± 0.6
C=C(C)CC#[O+] >> C=C1CC=[O+]C1  42.8 ± 0.3  1.2 ± 0.2
C=C(C)CC#[O+] >> C=C1CC(C)=[O+]1  72.2 ± 0.2  12.0 ± 0.2
C=C(C)CC#[O+] >> C=C1CC(=[OH+])C1  85.8 ± 0.2  16.1 ± 0.2
CC(=O)CC#[O+] >> CC(=[OH+])C=C=O  40.9 ± 0.3  -14.2 ± 0.2
CC(=O)CC#[O+] >> CCC#[O+].[C-]#[O+]  49.8 ± 0.2  -5.0 ± 0.2
CC(=O)CC#[O+] >> C=C(O)CC#[O+]  74.2 ± 0.2  7.3 ± 0.2